Hydrogen transfer between molecules: 6 computed examples (gas phase, electronic energies; relative to the pair in contact; products in contact; from a machine-learned potential, ±0.7 kcal/mol)

barrier, reaction energy in kcal/mol
- C=CCOC(C)=O.C=C[O-] → CC=O.[CH2-]/C=C/OC(C)=O: 25, 17
- CC(=O)OCC=O.[CH2-]C#N → C=C([O-])OCC=O.CC#N: 9, -10
- CC(=O)OCC(N)=O.[Cl-] → C=C([O-])OCC(N)=O.Cl: 33, 30
- CC(=O)OCc1ccc(C(F)(F)F)cc1.C[O-] → C=C([O-])OCc1ccc(C(F)(F)F)cc1.CO: 3, -8
- CC(=O)OCc1ccc(F)cc1.C[O-] → CC(=O)OCc1[c-]cc(F)cc1.CO: 8, 7
- C=C[O-].CC(=O)OCC(C)C → C=C([O-])OCC(C)C.C=CO: 11, 6